Calculated reaction path (electronic energies, gas phase; ±0.7 kcal/mol)

CCC(F)=C=C1CSC1 → C=C=C=C(F)CC.C=S (retro-[2+2] cycloaddition)

Reactant (Å):
C 2.445 -1.396 1.237
C 2.068 -0.166 0.416
C 0.749 0.394 0.824
F 0.750 0.847 2.104
C -0.347 0.475 0.114
C -1.428 0.529 -0.612
C -1.951 1.640 -1.501
S -3.546 0.748 -1.701
C -2.565 -0.468 -0.733
H 2.465 -1.160 2.299
H 3.431 -1.756 0.951
H 1.728 -2.199 1.079
H 2.020 -0.408 -0.644
H 2.822 0.613 0.544
H -2.046 2.606 -1.014
H -1.412 1.745 -2.440
H -3.022 -0.749 0.212
H -2.317 -1.357 -1.308

Transition state (Å), 54.0 kcal/mol above it:
C 2.257 -0.839 1.906
C 2.110 -0.055 0.602
C 0.717 0.423 0.392
F 0.392 1.488 1.169
C -0.195 -0.106 -0.396
C -1.359 -0.238 -1.021
C -2.124 1.513 -1.131
S -3.757 1.258 -0.839
C -2.105 -1.174 -1.615
H 1.954 -0.235 2.760
H 3.292 -1.141 2.050
H 1.637 -1.733 1.881
H 2.388 -0.677 -0.248
H 2.766 0.817 0.605
H -1.551 2.041 -0.380
H -1.794 1.693 -2.150
H -1.682 -2.151 -1.801
H -3.103 -0.942 -1.954

Product (Å), at 31.6 kcal/mol:
C 2.401 -0.619 1.968
C 2.176 -0.240 0.506
C 0.794 0.247 0.258
F 0.502 1.381 0.942
C -0.133 -0.290 -0.507
C -0.998 -0.833 -1.255
C -2.629 1.919 -0.604
S -4.148 1.384 -0.650
C -1.923 -1.367 -2.026
H 2.223 0.233 2.621
H 3.425 -0.955 2.116
H 1.730 -1.424 2.263
H 2.353 -1.091 -0.148
H 2.872 0.551 0.216
H -2.135 2.172 0.328
H -2.040 2.041 -1.508
H -1.728 -2.268 -2.589
H -2.898 -0.902 -2.103

Bond lengths, start to saddle to product (Å; atoms in order): C6-C7 1.52, 1.91, 3.27; S8-C9 1.84, 3.04, 3.80


C/C(N)=C\C1(ON)CNO1 → CC(N)/C=C1\CNO1.N=O

Reactant (Å):
C -0.169 -1.779 0.665
C 0.384 -1.309 -0.647
N 0.834 -2.357 -1.449
C 0.399 -0.038 -1.077
C -0.176 1.156 -0.414
O 0.837 1.996 0.159
N 1.560 1.352 1.196
C -1.435 1.145 0.452
N -1.916 2.296 -0.358
O -0.844 2.003 -1.342
H -1.035 -2.419 0.499
H 0.581 -2.374 1.190
H -0.454 -0.959 1.313
H 1.370 -2.075 -2.253
H 1.273 -3.113 -0.950
H 0.850 0.189 -2.038
H 0.886 1.106 1.917
H 1.897 0.475 0.801
H -2.075 0.285 0.287
H -1.312 1.345 1.515
H -1.567 3.143 0.088

Transition state (Å), 48.3 kcal/mol above it:
C -0.307 -1.592 0.915
C 0.588 -1.100 -0.199
N 1.377 -2.141 -0.754
C 0.069 -0.152 -1.149
C -0.791 0.836 -0.839
O 0.968 1.739 0.748
N 1.793 0.803 1.010
C -1.786 1.244 0.202
N -2.089 2.413 -0.683
O -1.144 1.849 -1.688
H -1.092 -2.228 0.506
H 0.272 -2.172 1.634
H -0.758 -0.760 1.451
H 2.008 -1.823 -1.475
H 1.888 -2.657 -0.054
H 0.559 -0.072 -2.113
H 1.329 -0.288 0.566
H 2.594 0.880 0.347
H -2.648 0.585 0.280
H -1.382 1.500 1.176
H -1.556 3.206 -0.327

Product (Å), at 28.4 kcal/mol:
C 0.041 -1.464 1.337
C 0.937 -1.422 0.111
N 0.700 -2.641 -0.676
C 0.722 -0.224 -0.769
C -0.352 0.556 -0.771
O 0.195 3.220 0.908
N 1.264 3.227 0.336
C -1.679 0.720 -0.103
N -1.900 1.892 -1.005
O -0.546 1.659 -1.591
H -1.004 -1.553 1.045
H 0.287 -2.336 1.942
H 0.176 -0.575 1.952
H 1.201 -2.598 -1.554
H 1.052 -3.450 -0.177
H 1.492 0.006 -1.498
H 1.976 -1.368 0.462
H 1.119 2.795 -0.609
H -2.395 -0.074 -0.292
H -1.650 0.966 0.956
H -1.743 2.733 -0.452

Bond lengths, start to saddle to product (Å; atoms in order): C5-O6 1.43, 2.53, 3.20; N7-H17 1.02, 1.26, 4.65; C2-H17 3.56, 1.34, 1.10